Computed reactions, easiest found (gas phase, electronic energies; products in contact; machine-learned potential, ±0.4 kcal/mol)

Reactions of CS(=O)(=O)C[O-]
1. C=O.CS(=O)[O-]; barrier 1.0 kcal/mol, ΔE -3.4 kcal/mol  (dissociation)
2. C=S(=O)([O-])CO; barrier 12.8 kcal/mol, ΔE +8.9 kcal/mol  ([1,4] hydrogen shift)
3. CS(=O)([O-])=CO; barrier 55.8 kcal/mol, ΔE +21.1 kcal/mol  ([1,2] hydrogen shift)